Isomers, calculated energies in kJ/mol (gas phase, no zero-point energy; best shapes found; machine-learned potential, ±2 kJ/mol)

isomer,energy
CC(=O)OCN(N)CO,0
CC1(O)OCN(N)CO1,25
C=C(O)OCN(N)CO,115

isomer,energy
CCC1NCNCB1C,0
C=NC(CC)B(C)CN,37
C=NC(CC)[BH-](C)[NH+]=C,38

isomer,energy
C=C=C(C#N)C(C)C,0
C=C=C1C(=N)CC1C,84
C#CC(=C=N)C(C)C,109

isomer,energy
CC1=C[C@@]23C[C@@]2(C=CO3)C1,0
CC1=CC2C=COC(=C1)C2,32
CC1=C[C@@]23C[C@H]4[C@@H]1[C@H]4[C@@H]2O3,140
CC1=CC2=CC(C=CO2)C1,161
CC1=C=C2C[C@@H]3[C@H](CO2)[C@H]13,173